Computed reactions, easiest found (electronic energies, gas phase; products apart; closed-shell steps only; from a machine-learned potential)

CCC(=O)/C=C(/O)OC(C)=O

| product | barrier (kcal/mol) | reaction energy (kcal/mol) |
|---|---|---|
| CC/C(=C/C(=O)O)OC(C)=O | 9 ± 1 | -13 ± 1 |
| CCC(=O)C(C(C)=O)C(=O)O | 38 ± 1 | -12 ± 1 |
| C=C=O.CCC(=O)CC(=O)O | 45 ± 1 | 13 ± 1 |
| CC(=O)O.CCC(=O)C=C=O | 47 ± 1 | 6 ± 1 |

O=C(/C=C(\O)C(F)(F)F)CF

| product | barrier (kcal/mol) | reaction energy (kcal/mol) |
|---|---|---|
| O=C(/C=C(\O)CF)C(F)(F)F | 4 ± 1 | 0 ± 1 |
| CF.O=C=CC(=O)C(F)(F)F | 69 ± 1 | 25 ± 1 |
| O/C(=C\C(O)=C/F)C(F)(F)F | 71 ± 1 | 17 ± 1 |

CS(=O)CC(=O)/C=C(\O)c1ccc(N)cc1

| product | barrier (kcal/mol) | reaction energy (kcal/mol) |
|---|---|---|
| Nc1ccc(C(O)/C=C2/CS(=O)CO2)cc1 | 91 ± 2 | 27 ± 1 |

CC(=O)/C=C(\O)[SiH3]

| product | barrier (kcal/mol) | reaction energy (kcal/mol) |
|---|---|---|
| C/C(O)=C/C(=O)[SiH3] | 5 ± 1 | 2 ± 1 |
| C.O=C=CC(=O)[SiH3] | 66 ± 1 | 27 ± 1 |
| C=C(O)/C=C(\O)[SiH3] | 69 ± 1 | 16 ± 1 |
| CC(O)=C=C(O)[SiH3] | 77 ± 1 | 35 ± 1 |

CC(=O)/C=C(\O)c1ccccc1

| product | barrier (kcal/mol) | reaction energy (kcal/mol) |
|---|---|---|
| C/C(O)=C/C(=O)c1ccccc1 | 3 ± 1 | -1 ± 1 |

CC#CCC(=O)/C=C/O

| product | barrier (kcal/mol) | reaction energy (kcal/mol) |
|---|---|---|
| CC#CCC(=O)CC=O | 58 ± 1 | -3 ± 1 |
| CC1=C=CC(/C=C/O)O1 | 68 ± 1 | 42 ± 1 |
| C=C=CC.O=C=C=CO | 73 ± 1 | 38 ± 1 |
| CC#C[C@@H]1C(=O)C[C@@H]1O | 76 ± 1 | 8 ± 1 |
| C=C=C1CC(=O)CC1O | 77 ± 1 | -10 ± 1 |

O=C(/C=C\O)Cc1cccs1

| product | barrier (kcal/mol) | reaction energy (kcal/mol) |
|---|---|---|
| O=C/C=C(\O)Cc1cccs1 | 5 ± 1 | 0 ± 1 |
| O=C[C@@H]1C(=O)C[C@H]2SC=C[C@H]12 | 63 ± 1 | 17 ± 1 |
| Cc1cccs1.O=C=CC=O | 64 ± 1 | 25 ± 1 |
| O=C1[C@@H](CO)[C@H]1c1cccs1 | 86 ± 2 | 37 ± 1 |

O=C(/C=C(/O)[SiH3])Cc1ccc(Cl)cc1

| product | barrier (kcal/mol) | reaction energy (kcal/mol) |
|---|---|---|
| OC(=[SiH2])/C=C(\O)Cc1ccc(Cl)cc1 | 43 ± 1 | 31 ± 1 |

C=CC/C(O)=C/C(=O)Cc1ccccc1

| product | barrier (kcal/mol) | reaction energy (kcal/mol) |
|---|---|---|
| C=CCC(=O)/C=C(\O)Cc1ccccc1 | 4 ± 1 | -1 ± 1 |

CC(C)(C)CC(=O)/C=C(\O)C(F)F

| product | barrier (kcal/mol) | reaction energy (kcal/mol) |
|---|---|---|
| CC(C)(C)C/C(O)=C/C(=O)C(F)F | 3 ± 1 | 0 ± 1 |

CSCC(=O)/C=C\O

| product | barrier (kcal/mol) | reaction energy (kcal/mol) |
|---|---|---|
| CSC/C(O)=C/C=O | 5 ± 1 | 2 ± 1 |
| C=C(O)/C=C\O.C=S | 50 ± 1 | 42 ± 1 |
| CS/C=C(O)\C=C/O | 68 ± 1 | 16 ± 1 |
| CSC.O=C=CC=O | 71 ± 1 | 27 ± 1 |
| OC/C=C1/CSCO1 | 74 ± 1 | 19 ± 1 |
| CSCC(O)=C=CO | 80 ± 1 | 38 ± 1 |

O=C(/C=C(\O)C1CO1)CCCO

| product | barrier (kcal/mol) | reaction energy (kcal/mol) |
|---|---|---|
| O=C(/C=C(\O)CCCO)C1CO1 | 4 ± 1 | -2 ± 1 |